Computed reactions, easiest found (gas phase, no zero-point energy; relative to separate molecules; machine-learned potential, ±0.8 kcal/mol)

From C=P(C)(C)C.CC(=N)C(=O)O

| product | barrier (kcal/mol) | reaction energy (kcal/mol) |
|---|---|---|
| C/C(=N/P(C)(C)(C)C)C(=O)O | 13.1 | -5.1 |